[R][SiH2]Cl with methaniminium: computed barriers against R (gas phase, no zero-point energy; relative to the pair in contact; products in contact; lowest routes found; machine-learned potential, ±0.018 eV)

R = allyl: C=CC[SiH2]Cl.C=[NH2+] → C=CC[SiH](Cl)[NH+]=C.[H][H]

barrier, reaction energy (eV)
isopropenyl: 1.60, -0.43
cyclopropyl: 1.70, -0.24
methoxy: 1.70, -0.24
silyl: 1.72, -0.13
allyl: 1.90, -0.13
H: 2.05, +0.03
bromo: 2.16, +0.05